Calculated start, saddle point and product (gas phase, electronic energies; machine-learned potential, ±0.6 kcal/mol)

C/[O+]=C/C=C/CCN → COC=C=CCC[NH3+] ([1,5] hydrogen shift)

20
reactant, positions in Å
C 1.57 0.16 0.73
C 0.27 0.02 0.23
C -0.16 0.97 -0.65
C -1.49 1.04 -1.28
O 2.04 -0.67 1.57
C 3.38 -0.50 2.09
H 2.21 0.98 0.41
H -0.34 -0.82 0.52
H 0.54 1.75 -0.93
H -1.85 2.07 -1.17
H -1.34 0.92 -2.36
H 3.88 -1.45 1.97
H 3.90 0.29 1.54
H 3.28 -0.24 3.14
C -2.53 0.05 -0.78
N -2.11 -1.32 -1.06
H -3.50 0.32 -1.22
H -2.65 0.16 0.30
H -2.76 -1.97 -0.65
H -2.12 -1.49 -2.05

20
transition state, 23.0 kcal/mol above the reactant
C 1.63 0.14 0.47
C 0.39 0.38 -0.06
C -0.30 1.44 -0.49
C -1.60 1.28 -1.23
O 1.78 -0.52 1.57
C 3.11 -0.91 1.98
H 2.54 0.37 -0.09
H -0.44 -0.64 -0.28
H 0.02 2.45 -0.24
H -2.19 2.19 -1.17
H -1.39 1.11 -2.29
H 3.19 -1.98 1.84
H 3.85 -0.38 1.38
H 3.21 -0.65 3.02
C -2.43 0.12 -0.68
N -1.62 -1.12 -0.72
H -3.35 0.01 -1.23
H -2.67 0.31 0.37
H -2.01 -1.85 -0.14
H -1.53 -1.47 -1.67

20
product, +7.8 kcal/mol relative to the reactant
C 1.69 0.05 -0.42
C 0.85 1.05 -0.50
C -0.21 1.82 -0.54
C -1.52 1.29 -1.08
O 1.51 -0.87 0.59
C 2.73 -1.37 1.16
H 2.51 -0.12 -1.10
H -0.44 -0.58 0.60
H -0.19 2.81 -0.10
H -2.20 2.11 -1.32
H -1.36 0.72 -1.99
H 3.37 -1.76 0.37
H 3.24 -0.58 1.70
H 2.45 -2.17 1.83
C -2.21 0.42 -0.04
N -1.39 -0.80 0.27
H -3.18 0.06 -0.39
H -2.34 0.94 0.90
H -1.84 -1.38 0.97
H -1.26 -1.37 -0.57

Changing bonds at start, saddle and product (Å; atoms numbered as listed): C2–H8 1.08, 1.33, 2.35; H8–N16 2.42, 1.35, 1.03


CCO/C=C/C=N → C=C.N=CCC=O (loss of ethylene)

16
reactant, positions in Å
C -0.26 2.35 0.95
C 0.35 1.16 1.66
O 1.02 0.29 0.74
C 0.22 -0.54 0.05
C 0.65 -1.26 -0.99
C -0.25 -2.19 -1.65
N 0.14 -2.89 -2.65
H -1.05 2.04 0.27
H 0.51 2.87 0.38
H -0.68 3.04 1.68
H 1.11 1.47 2.37
H -0.41 0.59 2.20
H -0.81 -0.62 0.41
H 1.66 -1.18 -1.35
H -1.26 -2.25 -1.24
H -0.63 -3.48 -2.97

16
transition state, 50.2 kcal/mol above the reactant
C 0.12 1.73 0.33
C 0.66 1.47 1.59
O 0.90 -0.64 1.73
C 0.14 -1.14 0.88
C 0.29 -0.90 -0.50
C -0.66 -1.45 -1.46
N -0.44 -1.40 -2.72
H 0.01 0.54 -0.19
H 0.77 2.19 -0.40
H -0.92 2.04 0.28
H 1.72 1.54 1.77
H 0.02 1.40 2.47
H -0.79 -1.63 1.20
H 1.27 -0.64 -0.88
H -1.57 -1.89 -1.03
H -1.21 -1.83 -3.23

16
product, +14.0 kcal/mol relative to the reactant
C -0.27 2.74 0.71
C 0.16 1.99 1.72
O 1.38 -1.27 1.46
C 0.40 -1.31 0.76
C 0.38 -0.87 -0.68
C -0.40 -1.81 -1.55
N 0.12 -2.31 -2.59
H -0.12 0.11 -0.68
H 0.36 2.96 -0.14
H -1.27 3.16 0.71
H 1.16 1.57 1.73
H -0.47 1.77 2.57
H -0.56 -1.66 1.18
H 1.40 -0.76 -1.05
H -1.42 -2.02 -1.23
H -0.55 -2.91 -3.07

Bond lengths, start to saddle to product (Å; atoms in order): C1–H8 1.09, 1.30, 2.98; C2–O3 1.43, 2.13, 3.49; C5–H8 3.92, 1.49, 1.10


CC1/C(=N/O)C=CC1(Br)Br → Br.CC1=C(Br)C=C/C1=N\O (loss of hydrogen bromide)

17
reactant, positions in Å
C -0.05 -1.29 1.49
C 0.62 -0.28 0.58
C 0.00 -0.31 -0.80
N 0.07 -1.36 -1.52
O -0.59 -1.18 -2.75
C -0.63 0.97 -1.09
C -0.39 1.83 -0.09
C 0.46 1.22 0.97
Br 2.20 2.12 0.96
Br -0.35 1.54 2.71
H 0.08 -2.28 1.06
H -1.12 -1.09 1.58
H 0.38 -1.28 2.49
H 1.68 -0.51 0.51
H -0.46 -2.02 -3.18
H -1.20 1.17 -1.98
H -0.71 2.86 -0.03

17
transition state, 40.8 kcal/mol above the reactant
C 0.03 -1.47 1.53
C 0.26 -0.25 0.67
C -0.15 -0.25 -0.77
N -0.11 -1.32 -1.48
O -0.56 -1.08 -2.77
C -0.54 1.10 -1.14
C -0.53 1.88 -0.01
C -0.17 1.07 1.09
Br 2.72 1.69 0.39
Br -0.28 1.61 2.83
H 0.48 -2.33 1.06
H -1.04 -1.66 1.67
H 0.49 -1.33 2.51
H 1.38 0.01 0.60
H -0.45 -1.94 -3.19
H -0.74 1.42 -2.14
H -0.75 2.93 0.05

17
product, +9.4 kcal/mol relative to the reactant
C 0.13 -1.48 1.51
C -0.22 -0.27 0.72
C -0.43 -0.24 -0.74
N -0.32 -1.31 -1.43
O -0.56 -1.08 -2.78
C -0.75 1.13 -1.14
C -0.74 1.88 -0.02
C -0.41 1.01 1.12
Br 3.30 0.94 0.30
Br -0.27 1.66 2.87
H 1.02 -1.96 1.11
H -0.68 -2.21 1.46
H 0.31 -1.22 2.55
H 1.93 0.78 0.62
H -0.44 -1.94 -3.17
H -0.95 1.45 -2.15
H -0.92 2.94 0.07

Changing bonds at start, saddle and product (Å; atoms numbered as listed): C2–H14 1.09, 1.16, 2.39; C8–Br9 1.96, 3.04, 3.80; Br9–H14 2.72, 2.15, 1.42